Calculated relative energies of isomers, kcal/mol (gas phase, electronic energies; best shapes found)

O=CC/C(S)=C/O < CC(O)C(=S)C=O < O[C@@H]1C[C@H](O)C1=S
0.0, 2.0 ± 0.5, 14.1 ± 0.5

CC[C@@]1(C)SNC[C@@H]1C < C=C(C)C(C)(CC)SN < C=NSC(C)(CC)CC < C/C=C(\C)C(C)CNS < C=C(CC)C(C)CNS < CCC1(C)C(C)C[NH+]1[S-]
0.0, 9.7 ± 0.6, 12.7 ± 0.7, 18.1 ± 0.7, 19.1 ± 0.6, 26.6 ± 0.7

C=NC(Cl)/C(=C\N)C(=O)F < N/C=C1\C(Cl)=NCOC1F < NCC1=C(Cl)N=COC1F < N=C[C@@H]1C(Cl)=NCO[C@H]1F < N=CC1=C(Cl)NCOC1F
0.0, 6.6 ± 0.7, 9.2 ± 0.7, 13.8 ± 0.7, 14.3 ± 0.7

O=C1COCC1CO < COCC1COC1=O < COCC(=C=O)CO < COCC1=C(O)OC1
0.0, 6.5 ± 0.3, 22.3 ± 0.3, 40.0 ± 0.3

C=NN1CCOC1(C)N < C=NNCCOC(C)=N < C/N=N\CCOC(C)=N < C=NN(CCO)C(=C)N
0.0, 4.5 ± 0.6, 12.3 ± 0.6, 18.4 ± 0.6

CNC(C=N)(C=S)CF < CNS/C=C(/C=N)CF < CNSC1NC=C1CF
0.0, 0.2 ± 0.6, 18.7 ± 0.6

CC1SCCOCS1 < CC(CC=S)SCO < C=CSC(C)SCO
0.0, 6.7 ± 0.6, 7.3 ± 0.6

C1=C(C2CC2)NCC1 < C=CCC#CCCN < NCCC#CC1CC1 < C=C=C(CN)C1CC1 < CCC=C=C=CCN
0.0, 20.8 ± 0.6, 25.8 ± 0.6, 27.5 ± 0.6, 27.9 ± 0.6

C[C@H](C=O)C[C@@H](C)F < C/C(=C/C(C)F)CO ≈ C/C(=C\C(C)F)CO < C=C(CO)CC(C)F < C[C@@H](F)C[C@@]1(C)CO1
0.0, 11.9 ± 0.6, 11.9 ± 0.6, 12.0 ± 0.6, 18.9 ± 0.6

C[NH2+]/N=C(\[O-])CC(=N)OS < CO/C(CC(=N)OS)=N\N < COC1CC(=N)OSN1N
0.0, 9.6 ± 0.7, 9.7 ± 0.7